Calculated reactions (gas phase, electronic energies; machine-learned potential)

reaction, barrier (kcal/mol)
C=C(NN)/C(O)=C/C -> C/C=C([O-])/C(C)=[NH+]/N | 36.9 ± 0.6
C=C(NN)/C(O)=C/C -> CC1CC(NN)=C1O | 44.0 ± 0.6
C=C(NN)/C(O)=C/C -> C/C=C(O)/C(C)=N\N | 51.6 ± 0.6
C=C(NN)/C(O)=C/C -> C=C/C(O)=C(\C)NN | 77.0 ± 0.6
O=C(Br)OCC1CO1 -> O=C1OCC(CBr)O1 | 52.0 ± 0.7
O=C(Br)OCC1CO1 -> O=C1OCC(Br)CO1 | 52.0 ± 0.6
O=C(Br)OCC1CO1 -> CC(=O)COC(=O)Br | 61.2 ± 2.1
O=C(Br)OCC1CO1 -> C=C1CO1.O=C(O)Br | 61.2 ± 0.6
O=C(Br)OCC1CO1 -> O=CCCOC(=O)Br | 63.0 ± 2.1
O=C(Br)OCC1CO1 -> Br[C@]12OC[C@H](CO1)O2 | 65.1 ± 0.6
O=C(Br)OCC1CO1 -> O=C(Br)O/C=C/CO | 65.3 ± 0.6
CC/C=C(\OF)C(C)CO -> C/C=C/C(=O)C(C)CO.F | 10.6 ± 2.1
CC/C=C(\OF)C(C)CO -> CC[C@@H](F)C(=O)[C@H](C)CO | 12.5 ± 2.1
CC1(C)OCSS1 -> C=O.CC(C)=S=S | 33.9 ± 0.5
CC1(C)OCSS1 -> C=C(C)OCSS | 56.9 ± 0.5